Calculated relative energies of isomers, kcal/mol (gas phase, electronic energies; best shapes found; machine-learned potential, ±0.6 kcal/mol)

| isomer | energy |
|---|---|
| C=NC(=O)C(N)NC | 0 |
| C=NC(N)(O)/C=N/C | 3 |
| C=N[C@]1(O)N[C@H]1NC | 20 |
| C=NC(=O)N[CH-][NH2+]C | 37 |